Computed reactions, easiest found (gas phase, electronic energies; products apart, ions in contact; machine-learned potential)

product, barrier, reaction energy (eV)

From CCC1=C=NC(C)(S)C1
CC[C@@]1(C#N)C[C@@]1(C)S	0.54 ± 0.09	-2.65 ± 0.09  ([1,3] shift of a group)
CCC1=C=[N+]=C(C)C1.[SH-]	1.05 ± 0.09	0.96 ± 0.09  (dissociation)

* * *

From CC(=O)NC1CCN=N1
C/C(O)=N\C1CCN=N1	2.11 ± 0.03	0.51 ± 0.03  ([1,3] hydrogen shift)
C/C(O)=N/C1CCN=N1	2.41 ± 0.03	0.43 ± 0.03
C[C@@]1(O)N[C@@H]2CC=NN21	2.59 ± 0.03	1.01 ± 0.03
C1=CN=NC1.CC(=N)O	2.62 ± 0.03	1.22 ± 0.03
C1=NN=CC1.CC(N)=O	2.69 ± 0.03	0.57 ± 0.03
C=C(O)NC1CCN=N1	2.99 ± 0.03	1.08 ± 0.03  ([1,3] hydrogen shift)
C1=CN=NC1.CC(N)=O	3.77 ± 0.03	0.76 ± 0.03
C.O=C=NC1CCN=N1	3.78 ± 0.03	0.73 ± 0.03  (loss of methane)
CC/N=N\C=N\C(C)=O	4.25 ± 0.03	1.43 ± 0.03